Isomers by computed energy, kcal/mol (electronic energies, gas phase; best shapes found; ±0.6 kcal/mol)

| isomer | energy |
|---|---|
| O=C1OCC(CBr)O1 | 0.0 |
| O=C1OCC(Br)CO1 | 6.5 |
| CC(=O)COC(=O)Br | 7.9 |
| O=CCCOC(=O)Br | 12.4 |
| O=C(Br)O/C=C/CO | 25.3 |
| Br[C@@]12OC[C@@H](CO1)O2 | 32.6 |
| O=C(Br)OCC1CO1 | 35.4 |

| isomer | energy |
|---|---|
| C#C/C=C/C/C=C/C | 0.0 |
| C#C/C=C/C/C=C\C | 1.2 |
| C#CC[C@H]1C[C@H]1C=C | 10.1 |
| C[C@H]1C=C=C[C@H]2C[C@@H]12 | 15.4 |

| isomer | energy |
|---|---|
| CC#C/C=C/C(C)C=S | 0.0 |
| CC#C/C=C/CCC=S | 1.0 |
| CC#C/C=C/C/C=C/S | 1.7 |
| CC#C/C=C/[C@H]1C[C@@H]1S | 7.5 |
| C=C=C=CC[C@H]1C[C@@H]1S | 20.9 |